Easiest reactions found, calculated (electronic energies, gas phase; relative to separate molecules; products apart, ions in contact; closed-shell steps only)

**CO[C@](C)(N)[C@H]1NO1**
→ COC(C)=N.N=CO: Ea = 161 ± 9 kJ/mol, energy change -193 ± 2 kJ/mol
→ COC(C)N.N=C=O: Ea = 188 ± 9 kJ/mol, energy change -219 ± 2 kJ/mol  (loss of isocyanic acid)
→ CC(=N)C1NO1.CO: Ea = 230 ± 2 kJ/mol, energy change 67 ± 2 kJ/mol  (loss of methanol)


**C[C@]1(Cl)CC[C@H](N)S1**
→ C=C1CCC(N)S1.Cl: Ea = 153 ± 3 kJ/mol, energy change 74 ± 2 kJ/mol  (loss of hydrogen chloride)
→ CC(S)(Cl)CCC=N: Ea = 183 ± 2 kJ/mol, energy change 71 ± 2 kJ/mol
→ CC(S)(Cl)C/C=C/N: Ea = 239 ± 2 kJ/mol, energy change 75 ± 2 kJ/mol
→ CC1(Cl)CC=CS1.N: Ea = 299 ± 2 kJ/mol, energy change 69 ± 2 kJ/mol  (loss of ammonia)
→ C=C(Cl)CCC(N)S: Ea = 315 ± 9 kJ/mol, energy change 87 ± 2 kJ/mol
→ CCC(C)(Cl)SC=N: Ea = 431 ± 2 kJ/mol, energy change 68 ± 2 kJ/mol


**CC(=S)Oc1ccccc1**
→ C=C=S.O=C1C=CC=CC1: Ea = 306 ± 3 kJ/mol, energy change 201 ± 3 kJ/mol
→ C=C1OC2=CC=CCC2S1: Ea = 425 ± 9 kJ/mol, energy change 106 ± 3 kJ/mol


**C=C=CC(=O)Cl.CC1=C[C@H]2N[C@@H]12**
→ C=C[C@H](C(=O)Cl)[C@@H]1C(=C)[C@@H]2N[C@H]12: Ea = 140 ± 4 kJ/mol, energy change -192 ± 4 kJ/mol  (addition)
→ C=C1[C@H](C(=O)Cl)[C@H]2[C@H]3N[C@H]3[C@@]12C: Ea = 163 ± 9 kJ/mol, energy change -172 ± 4 kJ/mol  ([2+2] cycloaddition)
→ C=C=C[C@@H](Cl)O[C@@H]1C(=C)[C@@H]2N[C@@H]21: Ea = 192 ± 4 kJ/mol, energy change -41 ± 4 kJ/mol  (addition)
→ C=C=C=C(Cl)O[C@@H]1[C@@H](C)[C@@H]2N[C@@H]21: Ea = 204 ± 4 kJ/mol, energy change 5 ± 4 kJ/mol  (addition)


**C1OC(ON2NO2)O1**
→ C=O.O=CON1NO1: Ea = 145 ± 2 kJ/mol, energy change -27 ± 2 kJ/mol  (retro-[2+2] cycloaddition)
→ N1=NO1.OC1OCO1: Ea = 160 ± 2 kJ/mol, energy change -122 ± 2 kJ/mol


**CC(=S)OC(F)(F)F**
→ C=C=S.OC(F)(F)F: Ea = 206 ± 3 kJ/mol, energy change 93 ± 2 kJ/mol
→ CC(F)=S.O=C(F)F: Ea = 213 ± 2 kJ/mol, energy change 39 ± 2 kJ/mol
→ C=C=S.F.O=C(F)F: Ea = 232 ± 2 kJ/mol, energy change 133 ± 2 kJ/mol
→ CC(=O)SC(F)(F)F: Ea = 248 ± 2 kJ/mol, energy change -9 ± 2 kJ/mol  ([1,3] shift of a group)
→ C=C(S)OC(F)(F)F: Ea = 264 ± 2 kJ/mol, energy change 49 ± 2 kJ/mol  ([1,3] hydrogen shift)


**CC#CCC(F)=S**
→ C=C=C1CC1(F)S: Ea = 220 ± 2 kJ/mol, energy change 120 ± 2 kJ/mol
→ Cc1ccc(F)s1: Ea = 225 ± 2 kJ/mol, energy change -155 ± 2 kJ/mol
→ CC#C/C=C(\F)S: Ea = 243 ± 2 kJ/mol, energy change 27 ± 2 kJ/mol  ([1,3] hydrogen shift)
→ CC#CC=C=S.F: Ea = 260 ± 2 kJ/mol, energy change 75 ± 2 kJ/mol  (loss of hydrogen fluoride)
→ CC#C/C=C(/F)S: Ea = 262 ± 2 kJ/mol, energy change 16 ± 2 kJ/mol  ([1,3] hydrogen shift)
→ CC1=C=CC(F)S1: Ea = 263 ± 2 kJ/mol, energy change 132 ± 2 kJ/mol
→ CC1=CC1C(F)=S: Ea = 271 ± 2 kJ/mol, energy change 55 ± 2 kJ/mol


**COC(=O)CS(=O)[O-]**
→ CO/C([O-])=C\S(=O)O: Ea = 158 ± 2 kJ/mol, energy change 81 ± 2 kJ/mol  ([1,3] hydrogen shift)
→ CO/C([O-])=C/S(=O)O: Ea = 159 ± 2 kJ/mol, energy change 62 ± 2 kJ/mol  ([1,3] hydrogen shift)
→ C=S=O.COC(=O)[O-]: Ea = 208 ± 2 kJ/mol, energy change 42 ± 2 kJ/mol
→ CO.O=S12=CC1([O-])O2: Ea = 255 ± 2 kJ/mol, energy change 116 ± 2 kJ/mol  (loss of methanol)
→ COS(=O)CC(=O)[O-]: Ea = 274 ± 2 kJ/mol, energy change 29 ± 2 kJ/mol  ([1,5] shift of a group)


**CC[C@H]1S[C@@]1(C)PC**
→ CCC(S)/C(C)=P/C: Ea = 193 ± 2 kJ/mol, energy change 21 ± 2 kJ/mol
→ CC/C=[S+]/[C-](C)PC: Ea = 229 ± 2 kJ/mol, energy change 144 ± 2 kJ/mol  (ring opening)
→ CCC(S)/C(C)=P\C: Ea = 229 ± 2 kJ/mol, energy change 21 ± 2 kJ/mol
→ CC/C(S)=C(/C)PC: Ea = 235 ± 9 kJ/mol, energy change 13 ± 2 kJ/mol
→ C=C(PC)C(S)CC: Ea = 238 ± 2 kJ/mol, energy change 31 ± 2 kJ/mol
→ C/C=C/C(C)(S)PC: Ea = 256 ± 2 kJ/mol, energy change 24 ± 2 kJ/mol
→ CCC(C)C(=S)PC: Ea = 279 ± 2 kJ/mol, energy change -1 ± 2 kJ/mol
→ CCS/C=C(/C)PC: Ea = 303 ± 9 kJ/mol, energy change 22 ± 2 kJ/mol


**N[C@H]1OCOP(Cl)[C@H]1N**
→ N/C=C/OCOP(N)Cl: Ea = 238 ± 3 kJ/mol, energy change 36 ± 3 kJ/mol
→ Cl.NC1=POCOC1N: Ea = 247 ± 3 kJ/mol, energy change 140 ± 3 kJ/mol  (loss of hydrogen chloride)
→ N/C(=P\Cl)C(N)OCO: Ea = 323 ± 3 kJ/mol, energy change 80 ± 3 kJ/mol


**CC1=C[C@](S)(CCl)[C@H]1C**
→ C/C=C(C)\C=C(\S)CCl: Ea = 151 ± 3 kJ/mol, energy change -22 ± 3 kJ/mol  (ring opening)
→ C=C(C)C(C)C(=S)CCl: Ea = 219 ± 9 kJ/mol, energy change -20 ± 3 kJ/mol
→ C[C@H]1[C@H](C)[C@]2(CCl)S[C@H]12: Ea = 246 ± 3 kJ/mol, energy change -13 ± 3 kJ/mol
→ CC/C(C)=C\C(=S)CCl: Ea = 273 ± 3 kJ/mol, energy change -31 ± 3 kJ/mol


**C#CN1CCNSC1C**
→ C=C=NCCNSC=C: Ea = 203 ± 3 kJ/mol, energy change 7 ± 3 kJ/mol
→ C=C1N2CCN1C(C)S2: Ea = 245 ± 3 kJ/mol, energy change -87 ± 3 kJ/mol
→ C#CN(C=C)CCNS: Ea = 270 ± 9 kJ/mol, energy change 79 ± 3 kJ/mol
→ C#CN(CC=N)C(C)S: Ea = 304 ± 9 kJ/mol, energy change 19 ± 3 kJ/mol
→ C#C[NH+]([CH2-])C(C)SN=C: Ea = 399 ± 3 kJ/mol, energy change 363 ± 3 kJ/mol